Computed activation energies (gas phase, no zero-point energy; relative to separate molecules; closed-shell steps only; machine-learned potential)

Reactions of CN(C)C(F)(F)NP
1. CN(C)/C(F)=N/P.F; activation energy 1.44 ± 0.02 eV
2. CN(C)/C(F)=[NH+]\[PH-].F; activation energy 1.59 ± 0.02 eV
3. C[NH+](C)C(F)(F)[N-]P; activation energy 1.97 ± 0.03 eV
4. CN(C)C(F)(F)N=P.[H][H]; activation energy 3.80 ± 0.02 eV

* * *

Reactions of C[C@@]1(Br)N[C@H]1O.N=C1CCNS1
1. C[C@@]1(Br)[NH2+][C@H]1O.N#CCCN[S-]; activation energy 1.19 ± 0.04 eV
2. Br.CC(=N)C=O.N#CCCNS; activation energy 1.76 ± 0.04 eV
3. CCNSC(=N)N1[C@@H](O)[C@]1(C)Br; activation energy 4.61 ± 0.04 eV

* * *

Reactions of CCC(OO)N(C)[SiH3]
1. CCC(NC)OO[SiH3]; activation energy 1.55 ± 0.03 eV
2. CCC1OO[SiH2]N1C.[H][H]; activation energy 2.08 ± 0.02 eV
3. CCC(=O)N(C)[SiH3].O; activation energy 2.09 ± 0.09 eV

* * *

Reactions of CSC(C)(O)N(O)F
1. CSN(O)C(C)=O.F; activation energy 0.80 ± 0.02 eV
2. CSC(C)(O)N=O.F; activation energy 1.04 ± 0.02 eV
3. CC(=O)N(O)F.CS; activation energy 2.05 ± 0.02 eV
4. CSC(C)(F)N(O)O; activation energy 2.55 ± 0.02 eV

* * *

Reactions of CC/C(C)=C/CCC(C)=N
1. C=CC(=C)CC.CC(C)=N; activation energy 3.12 ± 0.09 eV
2. C.CC/C(C)=C/CCC#N; activation energy 4.31 ± 0.03 eV

* * *

Reactions of CC/C(C)=C/C(C)=C\N
1. CC[C@@H](C)/C=C1\C[C@H]1N; activation energy 3.18 ± 0.03 eV

* * *

Reactions of C#COC=C=O.C1NOCO1
1. C#CO/C=C(\O)N1COCO1; activation energy 0.71 ± 0.03 eV

* * *

Reactions of CCCN(O)C(C)CS
1. CCC/N=C(/C)CS.O; activation energy 2.62 ± 0.03 eV
2. CC/C=N/C(C)CS.O; activation energy 2.68 ± 0.03 eV
3. CCN(CO)C(C)CS; activation energy 3.83 ± 0.03 eV
4. CC(CS)N=O.CCC; activation energy 4.61 ± 0.03 eV

* * *

Reactions of CC(C)N1OCC1C
1. C/C=N/C(C)C.C=O; activation energy 1.62 ± 0.09 eV
2. CC(C)[N+]1([O-])CC1C; activation energy 2.23 ± 0.09 eV
3. C=CCONC(C)C; activation energy 3.02 ± 0.02 eV

* * *

Reactions of C=CC(/C=C/C)(CP)OC
1. C/C=C(/C=C/C)CP.C=O; activation energy 1.87 ± 0.03 eV
2. C=C/C(=C/CC)OC.C=P; activation energy 1.88 ± 0.03 eV
3. C=C/C(=C\CC)CP.C=O; activation energy 1.95 ± 0.03 eV

* * *

Reactions of CNC(=O)C#COC
1. C/N=C(/O)C#COC; activation energy 1.94 ± 0.02 eV
2. C=N.COC=C=C=O; activation energy 2.15 ± 0.02 eV
3. CNC(O)=C=C1CO1; activation energy 2.51 ± 0.03 eV
4. C#COC.CN=C=O; activation energy 2.85 ± 0.02 eV
5. COC#CC(=N)OC; activation energy 3.20 ± 0.02 eV

* * *

Reactions of C=C(Br)/C(NO)=C(\C)O
1. C=C(Br)C(=N)C(C)=O.O; activation energy 0.91 ± 0.03 eV
2. C=C(Br)C(=N)C(C)(O)O; activation energy 1.51 ± 0.03 eV
3. C=C(O)/C(NO)=C(\C)Br; activation energy 1.72 ± 0.03 eV